Loss of bromide, calculated (electronic energies, gas phase; machine-learned potential, ±2 kJ/mol)

barrier in kJ/mol
CN[C@H]1[C@H](C)C[C@H]1Br | C/[NH+]=C/[C@@H]1C[C@H]1C.[Br-] | 178
C=NC(CC)C(=N)Br | C=[NH+]C(C#N)CC.[Br-] | 155
CN1[C@H](Br)C[C@]1(C)N | C/N=C/CC(C)=[NH2+].[Br-] | 49
CN[C@](C)(O)[C@@H](F)Br | C/[NH+]=C(\C)C(O)F.[Br-] | 191